CN(C)/C=C/c1ccco1 with 8 partners: lowest calculated barriers found (gas phase, electronic energies; relative to separate molecules; closed-shell steps only; from a machine-learned potential, ±4 kJ/mol)

- ozone → CN(C)/C=C/C1=C[C@H]2OOO[C@H]2O1 (barrier -1 kJ/mol, reaction energy -211 kJ/mol)
- hydrogen chloride → CN(C)C(Cl)Cc1ccco1 (barrier 33 kJ/mol, reaction energy -66 kJ/mol)
- methylborane → CBC1C=CO/C1=C/CN(C)C (barrier 41 kJ/mol, reaction energy -42 kJ/mol)
- phosphaethene → CN(C)[C@H]1C=C2OC=C[C@H]2CP1 (barrier 49 kJ/mol, reaction energy -85 kJ/mol)
- hydrazoic acid → CN(C)/C=C/C1=C[C@H]2NN=N[C@H]2O1 (barrier 110 kJ/mol, reaction energy -51 kJ/mol)
- 1,3-butadiene → C=C[C@H]1C[C@@H](N(C)C)C=C2OC=C[C@H]21 (barrier 116 kJ/mol, reaction energy -49 kJ/mol)
- phosphine → CN(C)C(P)Cc1ccco1 (barrier 166 kJ/mol, reaction energy -59 kJ/mol)
- hydroxylamine → CN(C)C(Cc1ccco1)NO (barrier 205 kJ/mol, reaction energy -55 kJ/mol)